Loss of water, calculated (gas phase, electronic energies; closed-shell steps only; ±0.6 kcal/mol)

(barrier; kcal/mol)
C[C@H](CO)[C@@H]1OCC1=S>>C=C(C)C1OCC1=S.O  73
CC(CCO)/N=C/N>>C=CC(C)/N=C/N.O  73
NN[C@H](NO)[C@@H](O)S>>N=C(NN)C(O)S.O  60
CC(C)/C(N)=C(/O)CBr>>CC(C)C(N)=C=CBr.O  79
C/C=N/C(O)(O)C(C)C>>C/C=N/C(=O)C(C)C.O  42
C[C@H](N)C[C@@](N)(O)CS>>C[C@H](N)C[C@]1(N)CS1.O  39